Retro-[4+2] cycloaddition: 6 computed examples (gas phase, no zero-point energy; products apart; closed-shell steps only)

barrier, reaction energy in kcal/mol
- CCC1OC=C=CO1 → C#CC=O.CCC=O: 18.5 ± 0.4, -9.6 ± 0.3
- NSC1=C=C2CN2NC1 → C=N.NSC#CC1=NC1: 29.4 ± 0.6, -9.4 ± 0.7
- C[C@]1(N)N=C[C@H]2C(F)=C21 → C#N.C/C(N)=C1C=C\1F: 35.3 ± 0.6, 19.4 ± 0.6
- CC1(C)OC(NO)N=NC1=S → CC(C)=O.ON/C=N/N=C=S: 36.8 ± 0.8, -3.2 ± 0.8
- CC1=CCSCN1 → C=CC(C)=N.C=S: 44.5 ± 0.5, 37.8 ± 0.5
- CC1=CSCON1CCl → C/C(C=S)=N/CCl.C=O: 56.6 ± 2.2, 0.2 ± 0.7